Easiest reactions found, calculated (gas phase, no zero-point energy; reactants and products apart; closed-shell steps only; from a machine-learned potential)

**C/C=N\CON**
* C=NCC.N=O, activation energy 2.20 ± 0.02 eV   reaction energy 1.21 ± 0.09 eV

**BC1=C(C)OC(C)(O)N1**
* BC(/[NH+]=C(/C)O)=C(\C)[O-], activation energy 0.55 ± 0.03 eV   reaction energy -0.09 ± 0.03 eV
* B/C(N)=C(\C)OC(C)=O, activation energy 1.53 ± 0.03 eV   reaction energy 0.13 ± 0.03 eV
* Bc1nc(C)oc1C.O, activation energy 2.00 ± 0.03 eV   reaction energy -0.02 ± 0.03 eV

**C=C(N)NO.CC(=C=N)CO**
* CC([C]N)(CO)CC(=N)NO, activation energy 1.32 ± 0.03 eV   reaction energy -0.36 ± 0.03 eV

**C1=NCN=CC1.N=C(O)C(=N)F**
* N=C(F)C(=O)NC1CC=NCN1, activation energy 0.08 ± 0.04 eV   reaction energy -1.23 ± 0.04 eV
* N=C(O)[C@](N)(F)[C@H]1CC=NC=N1, activation energy 1.49 ± 0.04 eV   reaction energy -0.82 ± 0.04 eV
* N=C(F)[C@](N)(O)[C@H]1CC=NC=N1, activation energy 1.53 ± 0.04 eV   reaction energy -0.75 ± 0.04 eV
* N=C(F)C(N)(O)N1C=CC=NC1, activation energy 1.56 ± 0.04 eV   reaction energy -0.44 ± 0.04 eV

**C=CN1CCC/C1=C/C**
* C1=[N+]2CCC[C-]2CCC1, activation energy 3.18 ± 0.03 eV   reaction energy 0.52 ± 0.03 eV
* C=CN1C[C@H]2C[C@]21CC, activation energy 4.15 ± 0.09 eV   reaction energy 1.42 ± 0.03 eV

**C[N+](C)(/C=C\F)[C-](F)F**
* CN(C)[C]F.F/C=C\F, activation energy 2.78 ± 0.03 eV   reaction energy -0.17 ± 0.03 eV

**CNC1=C(N(C)S)N=CC1**
* C/N=C1\N=CC\C1=N/C.S, activation energy 1.00 ± 0.09 eV   reaction energy 0.16 ± 0.03 eV
* C/N=C1\N=CCC1(S)NC, activation energy 1.36 ± 0.09 eV   reaction energy -0.57 ± 0.03 eV
* CNC1=CCN=C1N(C)S, activation energy 1.37 ± 0.03 eV   reaction energy -0.43 ± 0.03 eV
* C=[N+](S)C1=C(NC)CC[N-]1, activation energy 3.98 ± 0.04 eV   reaction energy 1.92 ± 0.10 eV

**CC[C@H]1O[C@@H]1/C(F)=C/CCl**
* CCC(=O)/C=C(/F)CCCl, activation energy 2.51 ± 0.09 eV   reaction energy -1.23 ± 0.03 eV
* C/C=C\C(O)/C(F)=C/CCl, activation energy 2.76 ± 0.03 eV   reaction energy -0.34 ± 0.03 eV
* C=C/C(F)=C1\OC1CC.Cl, activation energy 2.79 ± 0.03 eV   reaction energy 1.15 ± 0.03 eV
* C/C=C/C(O)/C(F)=C/CCl, activation energy 2.82 ± 0.03 eV   reaction energy -0.39 ± 0.03 eV
* CCC1OC1=C=CCCl.F, activation energy 3.78 ± 0.03 eV   reaction energy 1.54 ± 0.03 eV